Lowest calculated barriers found (gas phase, electronic energies; products apart; closed-shell steps only)

reaction, barrier, reaction energy (kJ/mol)
CC(C)C(N)(O)P >> CC(C)C(=O)P.N  161 ± 2  +21 ± 2
CC(C)C(N)(O)P >> CC(C)C(N)=O.P  179 ± 2  -25 ± 2
CC(C)C(N)(O)P >> CC(C)C(N)=P.O  197 ± 2  +23 ± 2
CC(C)C(N)(O)P >> CC(C)C(=N)P.O  217 ± 2  +41 ± 2
CC(C)C(N)(O)P >> CC(C)=C(N)P.O  229 ± 2  +44 ± 2
CC(C)C(N)(O)P >> CCC.NC(=O)P  335 ± 2  -10 ± 2
CC(C)C(N)(O)P >> CCC.N=C(O)P  418 ± 2  +39 ± 2
CCCCC(C)CCO >> C=CC(C)CCCC.O  297 ± 2  +43 ± 2
CCCCC(C)CCO >> C=O.CCCCC(C)C  392 ± 2  +72 ± 2
C=C[C@]1(C)C[C@@]1(N)OC=S >> C/C=C(/C)CC(=N)OC=S  137 ± 3  -74 ± 3
C=C[C@]1(C)C[C@@]1(N)OC=S >> C/C(=C\CC=S)CC(N)=O  228 ± 3  -133 ± 3
C=C[C@]1(C)C[C@@]1(N)OC=S >> C=CC(C)(C)C(=N)OC=S  277 ± 9  -60 ± 3
CCOC(=N)PC >> CCO/C(N)=P\C  206 ± 2  +39 ± 2
CCOC(=N)PC >> C=C.CPC(N)=O  218 ± 2  +25 ± 2
CCOC(=N)PC >> CCNC(=O)PC  224 ± 2  -69 ± 2
CCOC(=N)PC >> CCOP(C)C=N  262 ± 2  -22 ± 2
CCOC(=N)PC >> CCO.CP=C=N  265 ± 2  +119 ± 2
CCOC(=N)PC >> CCOPC.[C-]#[NH+]  278 ± 2  +98 ± 2
CCOC(=N)PC >> CCOC#N.CP  379 ± 2  +112 ± 2
O=C1C=COC1 >> O=C/C=C1\CO1  216 ± 1  +153 ± 1
O=C1C=COC1 >> O=CC1CC1=O  271 ± 8  +124 ± 1
O=C1C=COC1 >> Oc1ccoc1  306 ± 1  +22 ± 1
O=C1C=COC1 >> O=C1C[C]OC1  321 ± 1  +214 ± 1
O=C1C=COC1 >> OC1=C=COC1  330 ± 1  +226 ± 1
O=C1C=COC1 >> C1=C[C@H]2O[C@H]2O1  332 ± 1  +119 ± 1
O=C1C=COC1 >> C=CC(=O)C=O  439 ± 9  +49 ± 1
CC(C)=CC1=CCN1 >> C=CC(=N)C=C(C)C  125 ± 2  -70 ± 2
CC(C)=CC1=CCN1 >> C=C(C)/C=C1\CCN1  146 ± 2  -19 ± 2
CC(C)=CC1=CCN1 >> C=C(C)[CH-]C1=CC[NH2+]1  225 ± 2  +188 ± 2
CC(C)=CC1=CCN1 >> CC1(C)C=C2NCC21  248 ± 2  +146 ± 2
CC(C)=CC1=CCN1 >> CC(C)=[C-]C1=CC[NH2+]1  347 ± 2  +264 ± 2